Isomers by computed energy, kcal/mol (gas phase, electronic energies; best shapes found; from a machine-learned potential, ±0.6 kcal/mol)

CC(CBr)C(=N)Br  0.0
CCC(Br)C(=N)Br  2.2
CC(Br)/C(N)=C\Br  6.3
C[C@H]1[C@@H](Br)[C@@]1(N)Br  18.2

CN1CCC/C1=C\S  0.0
CN1CCCC1C=S  7.1
C=NCCC/C=C/S  17.4
C[NH+]1CCCC1[C-]=S  59.9

C[C@@H](C[C@H](C)S)[Si@](O)(Br)CO  0.0
C[C@H](S)C[C@@H](Br)[Si@](C)(O)CO  24.7
C[C@H](CS)[C@@H](Br)[Si@](C)(O)CO  26.5
C[Si@@](O)(CO)[C@H](Br)CCCS  26.7

C/C(=N\C=S)C(N)C=O  0.0
C/C(=N\C=S)C(=N)CO  0.6
CC1=C(N)COSC=N1  12.9
C/C(=N\C=S)C1(N)CO1  15.2
C=C(/N=C\S)C1(N)CO1  20.4